Loss of ethylene, calculated reaction energy (electronic energies, gas phase; products apart; closed-shell steps only)

(reaction energy; kcal/mol)
CCS/C(=N\C)C(C)O | C/N=C(\S)C(C)O.C=C | 24.5 ± 0.6
C=C(O/C=C\F)C(N)(F)CC | C/C(O/C=C\F)=C(/N)F.C=C | 30.8 ± 0.8
CCC(C)=C=C=O | C=C.CC#CC=O | 30.4 ± 0.3
CCC(F)(/C=C/N)SC | C=C.CS/C(F)=C\CN | 35.5 ± 0.6
CCC(OC)/C(F)=C(/C)Cl | C=C.CO/C=C(\F)C(C)Cl | 29.3 ± 0.7
C=CC(C)NC(=O)/C(O)=C/C | C/C=C(\O)C(=O)/N=C/C.C=C | 29.1 ± 0.8
CCN=C=C(C)C(C)N | C=C.C[C@H](N)[C@H](C)C#N | -5.0 ± 0.6
CCC(=S)/C(=N\N)NC | C=C.CNC(=C=S)NN | 50.9 ± 0.6
CCOC=C=NSO | C=C.O=C/C=N/SO | -4.7 ± 0.6
CC[C@](C)(C#CN)[C@@H](O)S | C=C.CC(=C=CN)C(O)S | 23.6 ± 0.7
CCN(C=N)C(C)(Cl)C=S | C=C.CC(Cl)(C=S)/N=C/N | 17.4 ± 0.7
CCO/C(=N/C)C(C)OC | C=C.CNC(=O)C(C)OC | 1.0 ± 0.7